[2+2] cycloaddition, calculated (electronic energies, gas phase; relative to separate molecules; closed-shell steps only; machine-learned potential)

barrier, reaction energy in kJ/mol
C[C@@H]1C(=N)[C@H]1S.S=C1N=C=CO1 | C[C@H]1[C@H](S)[C@@]12NC1=NC(=S)O[C@@H]12 | -4 ± 9 | -306 ± 9
C/C=C1\OS1.CSC=C(F)F | CS[C@@H]1[C@@H](C)[C@@]2(OS2)C1(F)F | 140 ± 9 | -155 ± 3
C=CCCCC.O/C=C(\Cl)CO | CCCC[C@@H]1C[C@](Cl)(CO)[C@H]1O | 305 ± 4 | -98 ± 4
O=C=C1CC1P.O=C=C=NCS | O=C1C(=NCS)C(=O)C12CC2P | 2 ± 4 | -265 ± 4